Calculated barriers for different R in [R]C=CC=C with water (addition) (gas phase, no zero-point energy; relative to separate molecules; closed-shell steps only; lowest routes found; ±0.5 kcal/mol)

R = allyl: C=C/C=C/CC=C.O → C=CCC(O)/C=C\C

barrier, reaction energy (kcal/mol)
- trifluoromethyl  60  -10
- H  57  -8
- allyl  56  -10
- chloro  57  -13
- 4-fluorophenyl  56  -6